Calculated reaction energies (gas phase, no zero-point energy; reactants and products apart; closed-shell steps only; machine-learned potential)

reactant: OC/N=C(\F)OCO
product: C=O.O=C(F)NCO
reaction energy: -7.3 ± 0.6 kcal/mol

reactant: OC/N=C(\F)OCO
product: C=O.F.O=C=NCO
reaction energy: 12.2 ± 0.6 kcal/mol

reactant: OC/N=C(\F)OCO
product: O=C(F)N(CO)CO
reaction energy: -22.9 ± 0.6 kcal/mol

reactant: OC/N=C(\F)OCO
product: C=NC(O)(F)OCO
reaction energy: -1.3 ± 0.6 kcal/mol

reactant: CN1C=NN1
product: C/N=C/N=N
reaction energy: -18.2 ± 0.4 kcal/mol

reactant: CN1C=NN1
product: C#N.CN=N
reaction energy: -16.8 ± 0.4 kcal/mol

reactant: CN1C=NN1
product: CN1C=[NH+][N-]1
reaction energy: 14.8 ± 0.6 kcal/mol

reactant: CN1C=NN1
product: CN1[C-]=[NH+]N1
reaction energy: 29.7 ± 0.3 kcal/mol

reactant: C=C[C@H](F)C1=CCN[C@@H]1C
product: CC1=C2[C@@H](CC[C@@H]2F)CN1
reaction energy: -20.2 ± 0.7 kcal/mol

reactant: C=C[C@H](F)C1=CCN[C@@H]1C
product: C.C=CC(F)c1cc[nH]c1
reaction energy: -7.4 ± 0.7 kcal/mol

reactant: C=C[C@H](F)C1=CCN[C@@H]1C
product: C=C=CC1=CCNC1C.F
reaction energy: 19.1 ± 0.7 kcal/mol

reactant: C=C[C@H](F)C1=CCN[C@@H]1C
product: C=C[C@H](F)C1=C[CH-][NH2+][C@@H]1C
reaction energy: 42.7 ± 0.7 kcal/mol

reactant: C=C[C@H](F)C1=CCN[C@@H]1C
product: C=CC(F)C1=CC[NH2+][C-]1C
reaction energy: 46.5 ± 0.7 kcal/mol

reactant: C#CC[C@](C)(CC)O[C@@H](C)N
product: C=C(CC)OC(C)N.C=C=C
reaction energy: 22.1 ± 0.8 kcal/mol

reactant: C#CC[C@](C)(CC)O[C@@H](C)N
product: CC[C@@]1(C)CC=CN[C@H](C)O1
reaction energy: -29.6 ± 0.8 kcal/mol

reactant: C#CC[C@](C)(CC)O[C@@H](C)N
product: C.C#CCC(C)(CC)OC=N
reaction energy: 10.5 ± 0.8 kcal/mol

reactant: C#CC[C@](C)(CC)O[C@@H](C)N
product: C#CCC(=C)OC(C)N.CC
reaction energy: 23.1 ± 0.8 kcal/mol

reactant: N#CON1C=NCC1
product: C1=NC=NC1.N=C=O
reaction energy: -53.0 ± 0.6 kcal/mol

reactant: BC(=C)[C@]1(C)CC[C@H]1F
product: BC(=C)C1(C)C=CC1.F
reaction energy: 20.1 ± 0.6 kcal/mol

reactant: C=C1C[C@H]2C(=S)O[C@@]12F
product: C=C1CC=C([S-])[O+]=C1F
reaction energy: 18.8 ± 2.1 kcal/mol

reactant: C=C1C[C@H]2C(=S)O[C@@]12F
product: C=C1CC=C1F.O=C=S
reaction energy: -14.0 ± 0.6 kcal/mol

reactant: CCN=O.CN[Si](C)(C)S
product: CCN(S)O[Si](C)(C)NC
reaction energy: -22.8 ± 0.7 kcal/mol

reactant: CCN=O.CN[Si](C)(C)S
product: CC.CN[Si](C)(C)SN=O
reaction energy: -2.1 ± 0.7 kcal/mol